Calculated reactions (gas phase, electronic energies; relative to the pair in contact; from a machine-learned potential)

Start: COCOS(C)(=O)=O.[Cl-]
1. COCCl.CS(=O)(=O)[O-]; activation energy 13.0 ± 0.7 kcal/mol  (substitution at carbon)
2. CCl.COCOS(=O)[O-]; activation energy 38.7 ± 0.6 kcal/mol  (substitution at carbon)
3. COC=O.C[SH](=O)=O.[Cl-]; activation energy 70.2 ± 2.1 kcal/mol